Calculated relative energies of isomers, kcal/mol (electronic energies, gas phase; best shapes found; ±0.6 kcal/mol)

isomer,energy
C[C@H](N=O)S[C@@H](F)C=O,0.0
C[C@H](N=O)S[C@H](F)C=O,0.6
CC1=NOOCC(F)S1,37.4

isomer,energy
C=C=C(CN)C(C)=N,0.0
CC#C/C(C)=N/CN,7.3
C=C=C=C(C)NCN,15.3
C=C=C=C(C)[N-]C[NH3+],46.8